Easiest reactions found, calculated (gas phase, electronic energies; products apart; from a machine-learned potential)

reaction, barrier, reaction energy (kJ/mol)
NCC(=S)CSC(N)P >> N=CP.NCC(=S)CS  179 ± 3  94 ± 3
NCC(=S)CSC(N)P >> NC=P.NCC(=S)CS  190 ± 3  68 ± 3
NCC(=S)CSC(N)P >> N[C@@H](P)SC[C@]1(S)CN1  210 ± 3  68 ± 3
NCC(=S)CSC(N)P >> NC/C(S)=C\SC(N)P  239 ± 3  8 ± 3
NCC(=S)CSC(N)P >> N/C=C(/S)CSC(N)P  246 ± 3  -7 ± 3
NCC(=S)CSC(N)P >> C=N.NC(P)SCC=S  317 ± 9  127 ± 3